Easiest reactions found, calculated (gas phase, electronic energies; relative to separate molecules; products apart, ions in contact)

reaction, barrier, reaction energy (kcal/mol)
C/C(S)=C(\C)Cl.O=C1NCCO1 -> CC(=S)[C@](C)(Cl)[C@@]1(O)NCCO1 | 33.5 ± 0.8 | +6.6 ± 0.8
C/C(S)=C(\C)Cl.O=C1NCCO1 -> CC(=S)C(C)Cl.O=C1NCCO1 | 34.1 ± 0.8 | -1.6 ± 0.8
C/C(S)=C(\C)Cl.O=C1NCCO1 -> C/C(Cl)=C(\C)SC(=O)NCCO | 42.0 ± 0.9 | -3.6 ± 0.9
C/C(S)=C(\C)Cl.O=C1NCCO1 -> C[C@H](S)[C@@](C)(Cl)OC1=NCCO1 | 46.1 ± 0.9 | +3.2 ± 0.8
C/C(S)=C(\C)Cl.O=C1NCCO1 -> C=C(Cl)[C@](C)(S)[C@@]1(O)NCCO1 | 51.9 ± 0.9 | +10.9 ± 0.9
C/C(S)=C(\C)Cl.O=C1NCCO1 -> CC(=S)[C@](C)(Cl)O[C@@H]1NCCO1 | 62.8 ± 0.8 | +15.6 ± 0.8
C=COC.CS(=O)(=O)CS -> COC(C)OS(C)(=O)=CS | 48.1 ± 0.8 | +20.9 ± 0.7
C=COC.CS(=O)(=O)CS -> C=S(=O)(CS)OC(C)OC | 51.9 ± 0.8 | +25.6 ± 0.7
C=COC.CS(=O)(=O)CS -> COCCSCS(C)(=O)=O | 58.0 ± 0.7 | -18.7 ± 0.7
C=COC.CS(=O)(=O)CS -> C/[O+]=C/CCS(C)(=O)=O.[SH-] | 65.0 ± 2.1 | +47.6 ± 2.1
C=COC.CS(=O)(=O)CS -> COCCOS(C)(=O)=CS | 69.0 ± 0.8 | +33.4 ± 0.7
C=COC.CS(=O)(=O)CS -> C=S(=O)(CS)OCCOC | 73.7 ± 0.8 | +37.7 ± 0.7